Calculated relative energies of isomers, kJ/mol (gas phase, no zero-point energy; best shapes found; from a machine-learned potential, ±3 kJ/mol)

isomer,energy
C[C@]12OC[C@H](O1)O[C@@]2(C)F,0
C[C@@]1(O)OC=CO[C@@]1(C)F,10
CC1(C)O[C@H]2CO[C@]1(F)O2,16
C=C1O[C@@H](CO)O[C@@]1(C)F,37
C=C(F)[C@@]1(C)OC[C@@H](O)O1,59